[R]C(C)Br with methoxide (substitution at carbon): computed barriers for 7 substituents R (gas phase, no zero-point energy; relative to the pair in contact; products in contact; lowest routes found)

R = 4-pyridyl: CC(Br)c1ccncc1.C[O-] → COC(C)c1ccncc1.[Br-]

barrier, reaction energy (kcal/mol)
R = nitro, 1.0 ± 0.6, -56.9 ± 0.7
R = 4-pyridyl, 8.0 ± 0.8, -49.4 ± 0.8
R = bromo, 8.9 ± 0.5, -59.5 ± 0.5
R = isopropyl, 6.3 ± 0.6, -45.5 ± 0.6
R = vinyl, 4.8 ± 0.6, -48.2 ± 0.6
R = H, 1.5 ± 0.4, -49.6 ± 0.4
R = cyclopropyl, 9.0 ± 0.6, -45.1 ± 0.6